Easiest reactions found, calculated (gas phase, no zero-point energy; reactants and products apart; closed-shell steps only; from a machine-learned potential)

Reactions of C/C=C\C1=CN1.C=CSF
* C/C=C\C1=N[C@@H]1[C@@H](C)SF, ΔE = -61.3 ± 0.7 kcal/mol, barrier 8.3 ± 0.8 kcal/mol
* C/C=C\C1(CCSF)C=N1, ΔE = -51.8 ± 0.7 kcal/mol, barrier 13.1 ± 0.7 kcal/mol
Reactions of C/C(CN)=C(\F)SN=C=CF
* C/C(=C\N)C(F)=S=N/C=C/F, ΔE = -1.6 ± 0.8 kcal/mol, barrier 23.1 ± 0.8 kcal/mol
Reactions of COC1(C)CC(C)=COCO1
* C=C(C/C(C)=C\OCO)OC, ΔE = 15.8 ± 0.4 kcal/mol, barrier 59.9 ± 0.4 kcal/mol
* C=C1CC(C)=COCO1.CO, ΔE = 23.3 ± 0.5 kcal/mol, barrier 68.7 ± 0.4 kcal/mol
* CO[C@@]1(C)C[C@@]2(C)CO[C@H]2O1, ΔE = -4.3 ± 0.4 kcal/mol, barrier 78.1 ± 2.0 kcal/mol
* C[C@@]12COCO[C@@](C)(C1)OC2, ΔE = -17.4 ± 0.5 kcal/mol, barrier 99.8 ± 0.5 kcal/mol
* C.COC1=CC(C)=COCO1, ΔE = 17.1 ± 0.4 kcal/mol, barrier 109.7 ± 0.4 kcal/mol
* CCO/C=C(/C)CC(=O)OC, ΔE = -12.7 ± 0.4 kcal/mol, barrier 118.9 ± 0.5 kcal/mol
Reactions of C[Si@@]1([C@@H](Br)CN)CCCN1
* Br.C[Si]1(/C=C/N)CCCN1, ΔE = 14.1 ± 0.7 kcal/mol, barrier 50.2 ± 0.7 kcal/mol
* C[Si@@]1([C@@H](Br)CN)C[C@@H]1CN, ΔE = 48.3 ± 0.7 kcal/mol, barrier 79.4 ± 0.7 kcal/mol
* C[Si]1=NCCC1.NCCBr, ΔE = 57.4 ± 0.7 kcal/mol, barrier 93.7 ± 0.7 kcal/mol
* C=N.C[Si]1(CBr)CCCN1, ΔE = 23.6 ± 0.7 kcal/mol, barrier 102.8 ± 0.7 kcal/mol
* C=N[Si@@](C)(CC)[C@@H](Br)CN, ΔE = 18.6 ± 0.7 kcal/mol, barrier 107.1 ± 0.7 kcal/mol
Reactions of CN(C)C[Si](C)(N)Cl
* CN(C)/C=[Si](/C)N.Cl, ΔE = 80.2 ± 0.6 kcal/mol, barrier 75.0 ± 0.6 kcal/mol
* C=[Si](N)CN(C)C.Cl, ΔE = 80.5 ± 0.6 kcal/mol, barrier 79.2 ± 0.6 kcal/mol
* CC[Si](N)(Cl)N(C)C, ΔE = -19.1 ± 0.6 kcal/mol, barrier 80.6 ± 0.7 kcal/mol
* C.CN(C)C[Si](=N)Cl, ΔE = 55.8 ± 0.6 kcal/mol, barrier 86.1 ± 0.6 kcal/mol
* C.CN(C)/C=[Si](\N)Cl, ΔE = 53.5 ± 0.6 kcal/mol, barrier 91.9 ± 0.6 kcal/mol
* C.CN(C)/C=[Si](/N)Cl, ΔE = 53.5 ± 0.6 kcal/mol, barrier 95.0 ± 0.6 kcal/mol
* CN(C)C[SiH](N)CCl, ΔE = 46.7 ± 0.6 kcal/mol, barrier 104.3 ± 0.6 kcal/mol
Reactions of P[C@@H]1C[C@@H]2O[C@H]12
* O=C[C@@H]1C[C@H]1P, ΔE = -25.9 ± 0.4 kcal/mol, barrier 47.3 ± 0.4 kcal/mol
* O[C@H]1C[C@H]2P[C@@H]12, ΔE = -18.0 ± 0.4 kcal/mol, barrier 55.6 ± 2.0 kcal/mol
* C=CO/C=C\P, ΔE = -12.9 ± 0.4 kcal/mol, barrier 59.4 ± 2.1 kcal/mol
* POC1C=CC1, ΔE = -15.8 ± 0.4 kcal/mol, barrier 59.9 ± 0.4 kcal/mol
* O[C@H]1C=C[C@H]1P, ΔE = -11.4 ± 0.4 kcal/mol, barrier 66.9 ± 0.5 kcal/mol
Reactions of B/C=C(\C)CCS
* BCC(=C)C.C=S, ΔE = 30.4 ± 0.5 kcal/mol, barrier 42.5 ± 0.5 kcal/mol
Reactions of S=C1OC1C#CCl
* O=C1SC1C#CCl, ΔE = -18.3 ± 0.5 kcal/mol, barrier 13.6 ± 0.5 kcal/mol
* O=CC#CCl.[C-]#[S+], ΔE = 22.1 ± 0.5 kcal/mol, barrier 40.9 ± 0.6 kcal/mol
* O=CC(=S)C#CCl, ΔE = -19.5 ± 0.5 kcal/mol, barrier 54.5 ± 0.6 kcal/mol
Reactions of CC(C)OC(C)(C)SC(C)C
* C=CC.CC(C)SC(C)(C)O, ΔE = 17.3 ± 0.8 kcal/mol, barrier 69.4 ± 0.8 kcal/mol
* CC(C)=S.CC(C)OC(C)C, ΔE = 19.4 ± 0.8 kcal/mol, barrier 77.8 ± 0.8 kcal/mol
* CCCSC(C)(C)OC(C)C, ΔE = 4.6 ± 0.8 kcal/mol, barrier 98.2 ± 0.8 kcal/mol
Reactions of CC(=S)/C(=C\O)CS
* C/C(S)=C(/C=O)CS, ΔE = 2.6 ± 0.6 kcal/mol, barrier 5.7 ± 0.6 kcal/mol
Reactions of C=CCC1CS1.CCNC(O)S
* C=CCC([S-])C[NH+](CC)C(O)S, ΔE = -1.7 ± 0.8 kcal/mol, barrier 46.1 ± 0.8 kcal/mol
* CCN[C@@H](O)SCCC[C@H]1CS1, ΔE = -23.3 ± 0.8 kcal/mol, barrier 57.9 ± 0.8 kcal/mol
* C[C@@H](CCN[C@@H](O)S)C[C@@H]1CS1, ΔE = -24.2 ± 0.8 kcal/mol, barrier 94.3 ± 0.8 kcal/mol
Reactions of C=C(O)[C@@](C)(Cl)[C@@H](C)C=O
* C[C@H]1[C@H](O)CC(=O)[C@@]1(C)Cl, ΔE = -20.6 ± 0.7 kcal/mol, barrier 29.9 ± 0.7 kcal/mol
* C=C1O[C@@H](O)[C@H](C)[C@]1(C)Cl, ΔE = -9.1 ± 0.7 kcal/mol, barrier 39.9 ± 0.7 kcal/mol
* C=C1O[C@H](O)[C@H](C)[C@]1(C)Cl, ΔE = -7.6 ± 0.7 kcal/mol, barrier 40.4 ± 0.7 kcal/mol
* C=C(O)C(=C)C(C)C=O.Cl, ΔE = 16.2 ± 0.7 kcal/mol, barrier 56.9 ± 0.7 kcal/mol
* CC(=O)[C@@](C)(Cl)[C@@H](C)C=O, ΔE = -12.4 ± 0.7 kcal/mol, barrier 61.0 ± 0.7 kcal/mol
* C/C=C/O.C=C(O)C(=C)Cl, ΔE = 31.8 ± 0.7 kcal/mol, barrier 61.8 ± 0.7 kcal/mol
* C=C=O.C[C@H](Cl)[C@@H](C)C=O, ΔE = 15.6 ± 0.7 kcal/mol, barrier 94.0 ± 0.7 kcal/mol